Loss of hydrogen bromide: 12 computed examples (gas phase, no zero-point energy; products apart; closed-shell steps only; machine-learned potential)

barrier, reaction energy in kcal/mol
CC1=C(Cl)C(Br)C1>>Br.C=C1CC=C1Cl  47.0 ± 0.5  24.9 ± 0.5
CC1(Br)NS1>>Br.CC1=NS1  39.0 ± 0.4  18.1 ± 0.4
C[C@H]1CCCC(=O)[C@@H]1Br>>Br.CC1=CC(=O)CCC1  53.6 ± 0.6  11.9 ± 0.7
CC1=C(Cl)C(Br)C1>>Br.CC1=C(Cl)C=C1  62.7 ± 0.5  57.9 ± 0.5
CCC(F)(Br)CCO>>Br.CC/C(F)=C/CO  46.4 ± 0.6  21.5 ± 0.6
CCOC(Br)CC>>Br.CCC1CCO1  71.4 ± 0.5  26.4 ± 0.5
CC#CC(Br)(NC)C1=CC1>>Br.CC#CC(NC)=C1C=C1  32.3 ± 0.7  24.7 ± 0.7
CC(C)OC(C)(Br)NS>>Br.C=C(NS)OC(C)C  20.9 ± 0.6  24.8 ± 0.7
CC1=C(C)C(C)(Br)SN=C1>>Br.C=C1SN=CC(C)=C1C  19.8 ± 0.7  17.8 ± 0.7
C=C(N)[C@](C)(Br)[C@@H](O)N[SiH3]>>Br.C=C(N)C(=C)C(O)N[SiH3]  50.7 ± 0.7  21.5 ± 0.7
O=C1CC=C(S)C1Br>>Br.O=C1C=CC(S)=C1  41.5 ± 0.6  19.5 ± 0.6
CC[C@H](F)[C@@](C)(O)Br>>Br.C=C(O)C(F)CC  35.4 ± 0.6  22.1 ± 0.6